Calculated reactions (electronic energies, gas phase)

reaction, barrier (kcal/mol)
N=C[C@H]1CSC(=C=S)[C@@H]1OCl >> [S-]C1=C2SC[C@H](C=[NH+]1)[C@H]2OCl  39.1 ± 0.8
N=C[C@H]1CSC(=C=S)[C@@H]1OCl >> N=C[C@H]1CSC(=C=S)O[C@@H]1Cl  40.8 ± 2.2
N=C[C@H]1CSC(=C=S)[C@@H]1OCl >> N/C=C1/CSC(=C=S)C1OCl  63.9 ± 0.8
N=C[C@H]1CSC(=C=S)[C@@H]1OCl >> SC1=C2SC[C@H](C=N1)[C@H]2OCl  76.8 ± 0.8
N=C[C@H]1CSC(=C=S)[C@@H]1OCl >> C=C(C=N)C(OCl)C(=S)C=S  83.2 ± 2.2